Calculated reaction path (electronic energies, gas phase; ±0.6 kcal/mol)

CONC(N)CBr → CO[N-]C([NH3+])CBr ([1,3] hydrogen shift)

Reactant (Å):
C 0.188 2.522 -0.536
O -0.517 1.295 -0.585
N 0.442 0.241 -0.694
C 0.207 -0.702 0.396
N 1.152 -1.772 0.173
C -1.207 -1.248 0.363
Br -1.559 -2.356 1.926
H 0.731 2.697 -1.465
H -0.566 3.294 -0.398
H 0.889 2.533 0.299
H 0.217 -0.234 -1.566
H 0.350 -0.145 1.327
H 2.096 -1.435 0.310
H 0.987 -2.525 0.827
H -1.934 -0.446 0.387
H -1.352 -1.888 -0.503

Transition state (Å), 55 kcal/mol above it:
C -0.005 2.491 -0.945
O -0.584 1.220 -0.756
N 0.477 0.263 -0.608
C 0.243 -0.518 0.578
N 1.119 -1.639 0.115
C -1.181 -1.016 0.693
Br -1.355 -2.365 2.100
H 0.635 2.495 -1.830
H -0.828 3.189 -1.087
H 0.590 2.787 -0.079
H 0.944 -1.145 -0.930
H 0.596 -0.128 1.543
H 2.073 -1.557 0.442
H 0.750 -2.563 0.308
H -1.845 -0.201 0.949
H -1.503 -1.483 -0.234

Product (Å), at +51 kcal/mol:
C 0.243 2.626 -0.620
O -0.572 1.493 -0.454
N 0.246 0.321 -0.739
C 0.039 -0.504 0.372
N 1.074 -1.573 0.116
C -1.316 -1.192 0.365
Br -1.482 -2.534 1.821
H 0.661 2.655 -1.629
H -0.393 3.497 -0.463
H 1.067 2.635 0.101
H 1.032 -1.676 -0.904
H 0.234 -0.083 1.374
H 1.993 -1.213 0.353
H 0.870 -2.445 0.603
H -2.092 -0.454 0.531
H -1.481 -1.723 -0.568

Bond lengths, start to saddle to product (Å; atoms in order): N3–H11 1.02, 1.52, 2.15; N5–H11 2.50, 1.17, 1.03


COC(=O)CCO[N+](=O)[O-] → COC(=O)CC=O.O=NO

Reactant (Å):
C -1.058 0.429 0.012
C -0.778 0.210 1.477
O -0.285 -1.141 1.557
N 0.108 -1.507 2.850
O 0.546 -2.619 2.908
O -0.044 -0.692 3.726
C 0.214 0.530 -0.796
O 1.294 0.807 -0.346
O -0.024 0.301 -2.092
C 1.131 0.406 -2.935
H -1.687 -0.362 -0.394
H -1.602 1.367 -0.109
H -1.681 0.301 2.076
H -0.018 0.896 1.841
H 1.578 1.391 -2.844
H 0.771 0.237 -3.942
H 1.864 -0.347 -2.657

Transition state (Å), 46 kcal/mol above it:
C -1.308 0.564 0.036
C -1.286 -0.190 1.357
O -0.794 -1.378 1.374
N 0.908 -1.029 2.406
O 1.795 -1.753 2.726
O 0.757 0.148 2.763
C 0.021 0.470 -0.666
O 1.085 0.637 -0.126
O -0.121 0.199 -1.968
C 1.115 0.116 -2.692
H -2.095 0.165 -0.604
H -1.520 1.619 0.214
H -2.126 0.004 2.039
H -0.328 0.361 2.097
H 1.651 1.059 -2.629
H 0.837 -0.104 -3.715
H 1.735 -0.676 -2.281

Product (Å), at -25 kcal/mol:
C -1.282 0.532 0.243
C -1.504 -0.792 0.945
O -0.887 -1.793 0.688
N 1.806 -0.419 2.937
O 1.629 -0.544 4.092
O 1.071 0.661 2.427
C -0.100 0.440 -0.678
O 1.048 0.607 -0.331
O -0.456 0.122 -1.915
C 0.640 -0.094 -2.820
H -2.189 0.781 -0.308
H -1.110 1.296 1.000
H -2.290 -0.783 1.716
H 1.272 0.643 1.469
H 1.226 0.815 -2.919
H 0.182 -0.366 -3.763
H 1.269 -0.896 -2.447

Changing bonds at start, saddle and product (Å; atoms numbered as listed): C2–H14 1.09, 1.33, 3.17; O3–N4 1.40, 2.02, 3.77; O6–H14 2.46, 1.29, 0.98